Easiest reactions found, calculated (electronic energies, gas phase; ±2 kJ/mol)

C=COC1=C(C)N1C
1. C/N=C1\O[C@H]2C[C@@]12C; barrier 62 kJ/mol; ΔE -215 kJ/mol
2. C/N=C1\OC=CC1C; barrier 64 kJ/mol; ΔE -344 kJ/mol
3. C=C=C(NC)OC=C; barrier 133 kJ/mol; ΔE -147 kJ/mol